Isomers by computed energy, kcal/mol (electronic energies, gas phase; best shapes found; machine-learned potential, ±0.6 kcal/mol)

CBC(C=O)CCC#N  0.0
CBC(=C=O)CCC=N  3.8
C[BH2-]C(C#[O+])CCC#N  22.9

O=C(CC(F)(F)F)NCOC(F)(F)F  0.0
N=C(CC(F)(F)F)OCOC(F)(F)F  17.8
N/C(=C/C(F)(F)F)OCOC(F)(F)F  29.6

C=C/C=N/CSC=O  0.0
C=C/C=N\CSC=O  3.7
C#C/C=N/CSCO  31.5
C=C=CN1CSCO1  58.1

COC(Cl)C(N)=O  0.0
COC(Cl)C(=N)O  12.3
C[NH2+]C([O-])(Cl)C=O  19.3
CO[C@]1(N)O[C@H]1Cl  32.8